Lowest calculated barriers found (gas phase, no zero-point energy; relative to the pair in contact; products in contact; closed-shell steps only; from a machine-learned potential)

# C=[N+]([O-])[O-].Sc1ccc[nH]1

| product | barrier (eV) | reaction energy (eV) |
|---|---|---|
| [O-]N([O-])CC1C=CC(S)=[NH+]1 | 1.87 ± 0.03 | 1.85 ± 0.03 |
| [O-]N([O-])CC1(S)C=CC=[NH+]1 | 2.13 ± 0.09 | 2.04 ± 0.09 |
| C=[N+]=O.[O-]c1ccc[nH]1.[SH-] | 2.75 ± 0.03 | 1.24 ± 0.03 |
| C=NO.[O-]/[SH]=C1/C=CC=N1 | 2.81 ± 0.03 | 0.11 ± 0.03 |
| C=[N+]([O-])Oc1ccc[nH]1.[SH-] | 2.88 ± 0.03 | 1.24 ± 0.03 |

* * *

# C=C=O.CC(C)C[NH3+]

| product | barrier (eV) | reaction energy (eV) |
|---|---|---|
| C=C(O)[NH2+]CC(C)C | 2.40 ± 0.02 | -0.11 ± 0.02 |

* * *

# C=C(CC=O)OC.O=N[O-]

| product | barrier (eV) | reaction energy (eV) |
|---|---|---|
| C=C(/C=C/[O-])OC.O=NO | 0.64 ± 0.03 | 0.57 ± 0.03 |

* * *

# CO.[C-]#CS(C)(=O)=O

| product | barrier (eV) | reaction energy (eV) |
|---|---|---|
| COC=C=S(C)(=O)[O-] | 1.14 ± 0.03 | -0.27 ± 0.03 |
| C#CS(C)(=O)=O.[CH2-]O | 3.39 ± 0.03 | 2.63 ± 0.03 |
| CS(=O)O.[C-]#CCO | 3.60 ± 0.02 | 0.93 ± 0.02 |

* * *

# C=C[O-].COOCS(C)=O

| product | barrier (eV) | reaction energy (eV) |
|---|---|---|
| C=CO.C=O.CS(=O)C[O-] | 0.41 ± 0.03 | -2.75 ± 0.03 |
| C=CO.C=O.C=O.CS[O-] | 1.18 ± 0.09 | -0.28 ± 0.09 |

* * *

# C=C[O-].COOCC=O

| product | barrier (eV) | reaction energy (eV) |
|---|---|---|
| C=C[O-].CO.O=CC=O | 0.29 ± 0.02 | -2.70 ± 0.02 |
| CC=O.C[O-].O=CC=O | 0.73 ± 0.02 | -2.00 ± 0.02 |
| C=COC=O.COC[O-] | 0.82 ± 0.02 | -2.47 ± 0.02 |
| C=C[O-].C=O.O=CCO | 0.87 ± 0.02 | -2.90 ± 0.02 |

* * *

# CC#[O+].COOC

| product | barrier (eV) | reaction energy (eV) |
|---|---|---|
| C=C(O)[O+](C)OC | 3.83 ± 0.01 | 0.94 ± 0.01 |

* * *

# CC#[O+].COOCC(=O)O

| product | barrier (eV) | reaction energy (eV) |
|---|---|---|
| COOCC(=O)/[O+]=C(/C)O | 0.26 ± 0.02 | -0.78 ± 0.02 |